Lowest calculated barriers found (gas phase, electronic energies; products apart)

# C=C=C(O)/C=C(/F)OC
  C=C1C(O)=CC1(F)OC   reaction energy -11.7 ± 0.6 kcal/mol   barrier 35.9 ± 0.6 kcal/mol
  C=C(C)/C(O)=C\C(=O)F   reaction energy -52.5 ± 0.6 kcal/mol   barrier 45.0 ± 0.7 kcal/mol
  C=C=C(O)C#COC.F   reaction energy 40.2 ± 0.7 kcal/mol   barrier 73.7 ± 0.7 kcal/mol
  C=C=C=C=C(F)OC.O   reaction energy 33.3 ± 0.7 kcal/mol   barrier 82.6 ± 0.6 kcal/mol

# CSCC(=O)N(C)CS(C)(=O)=O
  C=C(O)N(C)CS(C)(=O)=O.C=S   reaction energy 54.6 ± 0.9 kcal/mol   barrier 54.5 ± 0.8 kcal/mol
  C=S1(=O)CN(C)C(O)(CSC)O1   reaction energy 59.2 ± 0.8 kcal/mol   barrier 64.8 ± 0.8 kcal/mol
  CSCC1(O)OS(C)(=O)=CN1C   reaction energy 64.9 ± 0.9 kcal/mol   barrier 65.3 ± 0.8 kcal/mol
  C=NC(=O)CSC.C=S(C)(=O)O   reaction energy 72.4 ± 0.8 kcal/mol   barrier 98.7 ± 0.9 kcal/mol

# CC[C@@H](O)[C@](C)(S)N=O
  CC[C@@H](O)[C@](C)([S-])[NH+]=O   reaction energy 8.8 ± 0.6 kcal/mol   barrier 23.5 ± 0.6 kcal/mol
  C/C(S)=N\O.CCC=O   reaction energy -1.7 ± 0.6 kcal/mol   barrier 29.2 ± 0.6 kcal/mol
  CC[C@@H](O)[C@]1(C)SN1O   reaction energy 3.0 ± 0.6 kcal/mol   barrier 43.4 ± 2.1 kcal/mol
  C=C(S)C(O)CC.N=O   reaction energy 30.0 ± 0.6 kcal/mol   barrier 52.6 ± 0.6 kcal/mol
  C/C=C/C(C)(S)N=O.O   reaction energy 14.2 ± 0.6 kcal/mol   barrier 75.4 ± 0.6 kcal/mol